Calculated reactions, lowest barriers found (gas phase, electronic energies; products apart)

CCC(C)(BO)CC

| product | barrier (kcal/mol) | reaction energy (kcal/mol) | kind |
|---|---|---|---|
| BO.C=C(CC)CC | 45.2 ± 0.6 | 29.2 ± 0.6 |  |
| BO.C/C=C(/C)CC | 46.4 ± 0.6 | 28.0 ± 0.6 |  |
| CCC(CC)B(C)O | 52.1 ± 0.6 | -11.1 ± 0.6 |  |
| C=C(C)CC.CBO | 59.7 ± 0.6 | 15.8 ± 0.6 |  |
| C.C/C=C(\BO)CC | 81.2 ± 2.1 | 13.4 ± 0.6 | loss of methane |

C[C@H](O)O[C@@](F)(Cl)C=O

| product | barrier (kcal/mol) | reaction energy (kcal/mol) | kind |
|---|---|---|---|
| C[C@@H]1O[C@H](O)[C@](F)(Cl)O1 | 36.8 ± 0.6 | -8.9 ± 0.6 |  |
| C[C@@H]1O[C@@H](O)[C@](F)(Cl)O1 | 39.8 ± 0.6 | -9.0 ± 0.6 |  |
| C.O=COC(F)(Cl)C=O | 91.2 ± 0.7 | 7.9 ± 0.6 | loss of methane |